[R]C=CC=O with isoprene ([4+2] cycloaddition): calculated barriers against R (gas phase, no zero-point energy; relative to separate molecules; lowest routes found; machine-learned potential, ±0.5 kcal/mol)

R = methyl: C/C=C/C=O.C=CC(=C)C → CC1=CC[C@@H](C=O)[C@H](C)C1

| R | barrier relative to R = H (kcal/mol) | reaction energy (kcal/mol) |
|---|---|---|
| carboxy | -1 | -43 |
| H | 0 | -42 |
| chloromethyl | 1 | -43 |
| acetoxy | 2 | -42 |
| aminomethyl | 2 | -40 |
| propargyl | 2 | -42 |
| methyl | 2 | -40 |
| methoxymethyl | 2 | -42 |
| trifluoromethoxy | 4 | -44 |
| mercapto | 7 | -39 |
(R = H: 17 kcal/mol)